Lowest calculated barriers found (electronic energies, gas phase; relative to separate molecules; from a machine-learned potential, ±0.5 kcal/mol)

From C=[O+][O-].CC(N)=O
1. CC1(N)OCOO1; barrier -4 kcal/mol, reaction energy -41 kcal/mol
2. C=C(N)OCOO; barrier 4 kcal/mol, reaction energy -23 kcal/mol